Computed reactions, easiest found (gas phase, no zero-point energy; products apart; from a machine-learned potential, ±0.6 kcal/mol)

**C=NC(=O)OC(C)=S**
- CC(=O)SCN=C=O: barrier 13.7 kcal/mol; reaction energy -23.5 kcal/mol
- CC(=S)OCN=C=O: barrier 40.7 kcal/mol; reaction energy -11.9 kcal/mol
- C=C=S.C=NC(=O)O: barrier 42.1 kcal/mol; reaction energy +21.2 kcal/mol